[3,3] sigmatropic shift, calculated (electronic energies, gas phase; closed-shell steps only; machine-learned potential, ±0.7 kcal/mol)

(reaction energy; kcal/mol)
C=C1CC(C)=C(CN)CS1 → C=C(CN)C1(C)CC(=S)C1: 19.6
N=C(COc1ccccc1)OCF → C=C(NC1C=CC=CC1=O)OCF: 25.5
NC1(C(=S)SN=C=O)CC1 → N#COSC(=S)C1(N)CC1: 33.4
C#CCOC(=N)CCCl → C=C=CNC(=O)CCCl: -20.4
C#CCOC(=N)CCO → C=C=CNC(=O)CCO: -20.3
COc1ccc(COC(=N)CB(O)O)cc1 → C=C1C=CC(OC)=CC1NC(=O)CB(O)O: 14.8